Loss of ethane, calculated (gas phase, electronic energies; products apart; closed-shell steps only; from a machine-learned potential, ±2 kJ/mol)

(reaction energy; kJ/mol)
CCCNC(C)[SiH3]>>C=NC(C)[SiH3].CC  70
CCC1C[SiH2]CC=N1>>C1=C[SiH2]CC=N1.CC  94
CC/C(O)=C(/[SiH3])CC>>CC.CCC([SiH3])=C=O  48
BN(CC)CC>>B=NCC.CC  68
CCC(O)OC(=O)SC>>CC.CSC(=O)OC=O  52
CCCN(P)C(C)CC>>C=CN(P)CCC.CC  74
CC/C(N)=C(\CC)CN>>CC.CCC(=C=N)CN  124
CCO[C@@](C)(O)[C@H](O)CC>>CC.CCOC(C)(O)C=O  76
CCC/C(Br)=C(/Br)CC>>C=C(Br)/C(Br)=C/C.CC  97